Computed reactions, easiest found (gas phase, no zero-point energy; reactants and products apart; closed-shell steps only)

Reactions of CC(C)N(C)C(N)=O

| product | barrier (kcal/mol) | reaction energy (kcal/mol) | kind |
|---|---|---|---|
| CC(C)N(C)C(=N)O | 45.0 ± 0.6 | 15.3 ± 0.6 | [1,3] hydrogen shift |
| CC(C)[NH+](C)C(=N)[O-] | 45.1 ± 0.6 | 25.9 ± 0.6 | [1,3] hydrogen shift |
| C/N=C(\N)O.C=CC | 59.7 ± 0.6 | 34.7 ± 0.6 | loss of propene |
| C=CC.CNC(N)=O | 76.4 ± 0.6 | 19.6 ± 0.6 | loss of propene |
| C[C@H]1C[C@@](N)(O)N1C | 86.1 ± 0.6 | 28.9 ± 0.6 |  |
| CCCN(C)C(N)=O | 101.7 ± 0.6 | 1.3 ± 0.6 |  |

---

Reactions of C=C(Cl)[C@H](CC)[C@H](C)NN

| product | barrier (kcal/mol) | reaction energy (kcal/mol) | kind |
|---|---|---|---|
| C/C(Cl)=C/C(C)NN.C=C | 57.9 ± 0.7 | 23.1 ± 0.7 | loss of ethylene |
| C=CNN.CC/C=C(/C)Cl | 58.0 ± 0.7 | 17.8 ± 0.7 |  |
| C#C[C@H](CC)[C@H](C)NN.Cl | 65.0 ± 0.7 | 29.4 ± 0.7 | loss of hydrogen chloride |
| C=C(Cl)C(CC)C(C)=N.N | 71.7 ± 0.7 | -15.8 ± 0.7 | loss of ammonia |
| C=CC(CC)C(=C)Cl.NN | 76.5 ± 0.7 | 22.2 ± 0.7 |  |
| C.C=C(Cl)C(/C=N/N)CC | 86.5 ± 2.1 | 8.7 ± 0.7 | loss of methane |

---

Reactions of C=C(Br)C(N)(CO)CCC

| product | barrier (kcal/mol) | reaction energy (kcal/mol) | kind |
|---|---|---|---|
| C=O.CCC/C(N)=C(\C)Br | 40.2 ± 0.7 | 11.9 ± 0.7 | loss of formaldehyde |
| C/C(Br)=C(/N)CO.C=CC | 54.6 ± 0.7 | 17.1 ± 0.7 | loss of propene |
| Br.C=C1OCC1(N)CCC | 58.7 ± 0.7 | 22.8 ± 0.7 | loss of hydrogen bromide |
| CCC[C@]1(CO)N[C@]1(C)Br | 78.0 ± 0.7 | 5.5 ± 0.7 |  |
| CCC[C@]1(N)COC[C@@H]1Br | 79.2 ± 0.7 | -7.9 ± 0.7 |  |
| C=C(Br)C(N)CCC.C=O | 92.5 ± 0.7 | 19.8 ± 0.7 | loss of formaldehyde |

---

Reactions of N#CC1=NNS1.NNC1NO1

| product | barrier (kcal/mol) | reaction energy (kcal/mol) | kind |
|---|---|---|---|
| N=C(NNC1NO1)C1=NNS1 | 47.7 ± 0.8 | -17.6 ± 0.8 | addition |